[R]CO with isoprene (addition): computed barriers for 7 substituents R (gas phase, electronic energies; relative to separate molecules; closed-shell steps only; lowest routes found)

R = formyl: C=CC(=C)C.O=CCO → C/C=C(/C)CC(O)C=O

barrier, kcal/mol
C=CC(=C)C.O=CCO → C/C=C(/C)CC(O)C=O: 40 ± 2
C=CC(=C)C.NC(=O)CO → C/C=C(/C)CC(O)C(N)=O: 41 ± 2
C=CC(=C)C.C[Si](C)(C)CO → C/C=C(/C)CC(O)[Si](C)(C)C: 48 ± 2
C=CC(=C)C.OCS → C/C=C(/C)CC(O)S: 52 ± 2
C=CC(=C)C.CO → C/C=C(/C)CCO: 54 ± 2
C=CC(=C)C.OCCF → C/C=C(/C)CC(O)CF: 54 ± 2
C=CC(=C)C.OCF → C/C=C(/C)CC(O)F: 56 ± 2